Loss of hydrogen sulfide, calculated (gas phase, no zero-point energy; products apart; closed-shell steps only; from a machine-learned potential)

barrier, reaction energy in kJ/mol
- C/C(O)=C(/CS)C(C)C → C=C(C(C)=O)C(C)C.S: 134 ± 3, 35 ± 3
- CC(S)(S)N=C=O → CC(=S)N=C=O.S: 181 ± 2, 36 ± 2
- CC(N)CCC(C)(S)S → CC(=S)CCC(C)N.S: 192 ± 3, 59 ± 3
- C/N=C/C(C)(S)CN → C=C(/C=N/C)CN.S: 268 ± 9, 79 ± 2
- C[C@@H]1NC=C[C@H](S)N1O → CC1NC=C=CN1O.S: 269 ± 3, 263 ± 3
- CC(S)=C=CCCl → CC#C/C=C\Cl.S: 272 ± 9, 74 ± 2
- CSC(=O)[C@@]1(S)N[C@@]1(C)N → CSC(=O)C1=NC1(C)N.S: 284 ± 3, 126 ± 3
- CC[C@H]1[C@H](C)CCC[C@@H]1S → CCC1=CCCCC1C.S: 290 ± 3, 73 ± 3
- C=COCC(C)(C)S → C=COC=C(C)C.S: 291 ± 2, 84 ± 2
- C=COCC(C)(C)S → C=COCC(=C)C.S: 304 ± 3, 95 ± 2
- C=CN(C)[C@@H](N)[C@@H](C)S → C=CC(N)N(C)C=C.S: 318 ± 3, 96 ± 3
- C=C(CSS)OCO → C=C(C=S)OCO.S: 323 ± 9, 94 ± 2